Calculated reaction energies (gas phase, electronic energies; products apart; machine-learned potential, ±0.8 kcal/mol)

**C=C(C)C(O)(O)SN(C)CO**
- C=C(C)C(=O)SN(C)CO.O: ΔE = 1.4 kcal/mol
- C=C(C)SC(=O)O.CNCO: ΔE = -7.1 kcal/mol